Computed reactions, easiest found (electronic energies, gas phase; from a machine-learned potential)

C#CCO/C=C\C1CC1
  C=C=CC(C=O)C1CC1   ΔE = -21 ± 1 kcal/mol, barrier 30 ± 1 kcal/mol
  C1=COC(CC2CC2)C=1   ΔE = 16 ± 1 kcal/mol, barrier 75 ± 2 kcal/mol